Calculated reactions (electronic energies, gas phase; relative to separate molecules; closed-shell steps only; machine-learned potential, ±3 kJ/mol)

C[CH:1]1[SiH2:2]OC[C:3]1=O>>C/[CH:1]=[SiH:2]/OC[CH:3]=O
broken C1–C3, Si2–H4; formed C3–H4
barrier 302 kJ/mol

CC1[SiH2]O[CH2:1]C1=[O:2]>>CC1[SiH2]O[CH:1]=C1[OH:2]
broken C1–H3; formed O2–H3
barrier 308 kJ/mol

O=C1CO[SiH2:3][CH:2]1[CH3:1]>>O=C(CO[SiH3:3])[CH:2]=[CH2:1]
broken C1–H4, C2–Si3; formed Si3–H4
barrier 332 kJ/mol

C[CH:1]1[SiH2]O[CH2:2][C:3]1=O>>C[C:1]([SiH2]O[CH3:2])=[C:3]=O
broken C1–H4, C2–C3; formed C2–H4
barrier 332 kJ/mol

CC1[SiH2:1]O[CH2:2][C:3]1=O>>C[C@@H]([Si@@H:1]1O[CH2:2]1)[CH:3]=O
broken Si1–H4, C2–C3; formed Si1–C2, C3–H4
barrier 373 kJ/mol

* * *

CCO[C:3](Br)=[S:4].O=C1C[O:1][CH:2]1Cl>>CCO[C@:3]1(Br)[O:1]CC(=O)[C@H:2](Cl)[S:4]1
broken O1–C2; formed O1–C3, C2–S4
barrier 209 kJ/mol

* * *

CS/C(=C(\C=N\N)[CH2:2][Br:3])[CH3:1]>>CSC(C(/C=N/N)=[CH2:2])=[CH2:1].[BrH:3]
broken C1–H4, C2–Br3; formed Br3–H4
barrier 149 kJ/mol

CS/C(C)=C(CBr)\[CH:1]=[N:2]\[NH2:3]>>CS/C(C)=C(/CBr)[C:1]#[N:2].[NH3:3]
broken C1–H4, N2–N3; formed N3–H4
barrier 262 kJ/mol

CS/C(C)=C(CBr)\[CH:1]=N\[NH2:2]>>CS/C(C)=C(/CBr)[CH2:1]N=[NH:2]
broken N2–H3; formed C1–H3
barrier 301 kJ/mol

* * *

CC#CC1(SN)CCC[O:1][CH2:2]1>>CC#CC1(SN)CCC[OH+:1][CH-:2]1
broken C2–H3; formed O1–H3
barrier 404 kJ/mol

CC#[C:1][C:2]1(SN)COCC[CH2:3]1>>CC#[CH:1].NS[C:2]1=[CH:3]CCOC1
broken C1–C2, C3–H4; formed C1–H4
barrier 415 kJ/mol